Easiest reactions found, calculated (gas phase, electronic energies; reactants and products apart; closed-shell steps only)

reactant: CC1(C2=CCN2)CO1
product: C=CC(=N)C1(C)CO1
barrier: 30 ± 1 kcal/mol
reaction energy: -17 ± 1 kcal/mol

reactant: CC1(C2=CCN2)CO1
product: CC(C=O)C1=CCN1
barrier: 49 ± 2 kcal/mol
reaction energy: -18 ± 1 kcal/mol

reactant: CC1(C2=CCN2)CO1
product: C=[O+][C-](C)C1=CCN1
barrier: 51 ± 2 kcal/mol
reaction energy: 38 ± 2 kcal/mol

reactant: CC1(C2=CCN2)CO1
product: C/C(CO)=C1/C=CN1
barrier: 73 ± 1 kcal/mol
reaction energy: -8 ± 1 kcal/mol

---

reactant: CCC(O)O/C(C)=C(/C)Cl
product: CC(=O)C(C)Cl.CCC=O
barrier: 34 ± 1 kcal/mol
reaction energy: 0 ± 1 kcal/mol

reactant: CCC(O)O/C(C)=C(/C)Cl
product: C/C(O)=C(\C)Cl.CCC=O
barrier: 45 ± 1 kcal/mol
reaction energy: 7 ± 1 kcal/mol

reactant: CCC(O)O/C(C)=C(/C)Cl
product: CC[C@H]1O[C@H](C)[C@](C)(Cl)O1
barrier: 70 ± 1 kcal/mol
reaction energy: -15 ± 1 kcal/mol

reactant: CCC(O)O/C(C)=C(/C)Cl
product: C=C=C(C)OC(O)CC.Cl
barrier: 72 ± 1 kcal/mol
reaction energy: 33 ± 1 kcal/mol

reactant: CCC(O)O/C(C)=C(/C)Cl
product: C/C=C/O/C(C)=C(/C)Cl.O
barrier: 72 ± 1 kcal/mol
reaction energy: 20 ± 1 kcal/mol

reactant: CCC(O)O/C(C)=C(/C)Cl
product: C/C(Cl)=C(\C)OC=O.CC
barrier: 86 ± 1 kcal/mol
reaction energy: 4 ± 1 kcal/mol

---

reactant: CC(O)/C=N/N.[BH2-]1C=CC=[O+]1
product: C[C@H](/C=N/N)O[C@H]1[BH2-][OH+]C=C1
barrier: 34 ± 1 kcal/mol
reaction energy: 15 ± 1 kcal/mol

reactant: CC(O)/C=N/N.[BH2-]1C=CC=[O+]1
product: CC(O)/C(=N/N)[O+]1[BH2-]CC=C1
barrier: 61 ± 1 kcal/mol
reaction energy: 9 ± 1 kcal/mol

---

reactant: C=C(C)CC(C)NC
product: CNC(C)C=C(C)C
barrier: 64 ± 1 kcal/mol
reaction energy: -1 ± 1 kcal/mol

reactant: C=C(C)CC(C)NC
product: CC1CC(C)(C)N1C
barrier: 72 ± 1 kcal/mol
reaction energy: 1 ± 1 kcal/mol

reactant: C=C(C)CC(C)NC
product: C.C=C(C)C/C=N\C
barrier: 86 ± 2 kcal/mol
reaction energy: 16 ± 1 kcal/mol

reactant: C=C(C)CC(C)NC
product: C/C=N/C.C=C(C)C
barrier: 98 ± 1 kcal/mol
reaction energy: 14 ± 1 kcal/mol

reactant: C=C(C)CC(C)NC
product: C.C=C(C)/C=C\NC
barrier: 102 ± 1 kcal/mol
reaction energy: 14 ± 1 kcal/mol

reactant: C=C(C)CC(C)NC
product: CN[C@H]1CC[C@@H](C)C1
barrier: 108 ± 1 kcal/mol
reaction energy: -13 ± 1 kcal/mol

---

reactant: C=C(CSC)/N=C/C
product: CSCC1=NC(C)C1
barrier: 37 ± 1 kcal/mol
reaction energy: 3 ± 1 kcal/mol

reactant: C=C(CSC)/N=C/C
product: C=C(C)/N=C/C.C=S
barrier: 43 ± 1 kcal/mol
reaction energy: 25 ± 1 kcal/mol

reactant: C=C(CSC)/N=C/C
product: C=C/N=C(\C)CSC
barrier: 63 ± 1 kcal/mol
reaction energy: -1 ± 1 kcal/mol

---

reactant: CC1OC(=O)P1.N=C=C1CN1
product: C[C@H]1O[C@](O)(C(=N)C2=NC2)P1
barrier: 28 ± 1 kcal/mol
reaction energy: -15 ± 1 kcal/mol

reactant: CC1OC(=O)P1.N=C=C1CN1
product: C[C@H]1OC(=O)P1[C@]1([C]N)CN1
barrier: 29 ± 1 kcal/mol
reaction energy: -23 ± 1 kcal/mol

reactant: CC1OC(=O)P1.N=C=C1CN1
product: CC(OC=O)PN=C=C1CN1
barrier: 48 ± 1 kcal/mol
reaction energy: -21 ± 1 kcal/mol

---

reactant: CC(=S)/N=C(\C)NCBr
product: C=C(/N=C(/C)S)NCBr
barrier: 27 ± 1 kcal/mol
reaction energy: 12 ± 1 kcal/mol

reactant: CC(=S)/N=C(\C)NCBr
product: CC(=S)N/C(C)=N/CBr
barrier: 39 ± 1 kcal/mol
reaction energy: 2 ± 1 kcal/mol

reactant: CC(=S)/N=C(\C)NCBr
product: C=C(S)/N=C(\C)NCBr
barrier: 60 ± 1 kcal/mol
reaction energy: 12 ± 1 kcal/mol

---

reactant: S=C=C1PCS1
product: S=C=C=[PH]1CS1
barrier: 42 ± 2 kcal/mol
reaction energy: 9 ± 1 kcal/mol

reactant: S=C=C1PCS1
product: S=CC1=PCS1
barrier: 56 ± 1 kcal/mol
reaction energy: -12 ± 1 kcal/mol

reactant: S=C=C1PCS1
product: S=[C-]C1=PC[SH+]1
barrier: 56 ± 1 kcal/mol
reaction energy: 54 ± 2 kcal/mol